Calculated reactions (gas phase, electronic energies; from a machine-learned potential, ±0.6 kcal/mol)

reactant: C/C(=[CH:1]\N)[C@@:2]1(C)O[C@H:3]1[CH3:4]
product: C/C([CH2:1]N)=[C:2](\C)O[CH:3]=[CH2:4]
bonds: broken C2-C3, C4-H5; formed C1-H5
barrier: 51 kcal/mol
reaction energy: 5 kcal/mol

reactant: C/C(=C\N)[C@:1]1([CH3:2])[C@H](C)[O:3]1
product: C/C(=C\N)[C:1](C(C)[OH:3])=[CH2:2]
bonds: broken C1-O3, C2-H4; formed O3-H4
barrier: 55 kcal/mol
reaction energy: -8 kcal/mol

reactant: C[C@@H]1O[C@]1(C)/[C:1](C)=C/[NH2:2]
product: C[C@@H]1O[C@]1(C)[C@H:1](C)C=[NH:2]
bonds: broken N2-H3; formed C1-H3
barrier: 71 kcal/mol
reaction energy: 1 kcal/mol

reactant: C/C(=[CH:1]\N)[C@@:2]1(C)[O:3][C@H:4]1[CH3:5]
product: C/C([CH:1](N)[CH3:5])=[C:2](\C)[CH:4]=[O:3]
bonds: broken C2-O3, C4-C5; formed C1-C5
barrier: 74 kcal/mol
reaction energy: -12 kcal/mol